Calculated relative energies of isomers, kcal/mol (gas phase, no zero-point energy; best shapes found; from a machine-learned potential)

C1=NN[C@H]2CCC[C@@H]1C2 < C1=NN[C@H]2CCCC[C@H]12 < C1=NN2CCCCC1C2 < [N-]=[N+]=CC1CCCCC1 ≈ N=NC=C1CCCCC1 < C1CCC(C2N=N2)CC1
0, 2 ± 1, 13 ± 1, 15 ± 1, 15 ± 1, 22 ± 1

CC1OP(C)C(=C=N)N1C < C=COP(C)/C(=C/N)N=C < C=COP(C)/C(C=N)=N/C < C/P=C(/C=N)N(C)CC=O
0, 1 ± 1, 10 ± 1, 18 ± 1

CS(=O)C1CC=CSC1 < C=CCS/C=C/S(C)=O < C=CC1SC1[CH-][S+](C)O < CC1CSC=[C-][S+](C)O1 < C=CCS/C=C/[S+]([CH2-])O < C=CCSC1[CH-][S+](C)O1
0, 24 ± 1, 44 ± 1, 46 ± 1, 55 ± 1, 79 ± 1

CC(=O)C1CCCN=C1C < C=C(C(C)=O)/C(C)=N\CC < C=N/C(C)=C(\CC)C(C)=O < C=NC(=C)/C(CC)=C(/C)O < C=NC(=C)[C@]1(CC)O[C@H]1C < C=[NH+]C(=C)/C(CC)=C(\C)[O-] < C#[N+]C(C)/C(CC)=C(/C)[O-]
0, 20 ± 1, 21 ± 1, 27 ± 1, 46 ± 1, 68 ± 2, 79 ± 2

NC(=O)CC(=O)Oc1ccccc1 < N=C(O)CC(=O)Oc1ccccc1 < O=C1CC(=O)O[C@H]2C=CC=C[C@@H]2N1 < N=C1CC(=O)O[C@H]2C=CC=C[C@@H]2O1
0, 13 ± 1, 31 ± 1, 50 ± 1

C=CC(=C)C=S < S/C=C1\C=CC1 < S=C[C@@]12C[C@@H]1C2 < C1=C2CC2CS1 < C=CCC1=CS1
0, 12 ± 1, 22 ± 1, 25 ± 1, 33 ± 1